Computed reactions and their energies (electronic energies, gas phase; reactants and products apart; closed-shell steps only; machine-learned potential, ±0.5 kcal/mol)

Reactions of C=C=C(Br)CC

| product | reaction energy (kcal/mol) |
|---|---|
| CCC#CCBr | -0.5 |
| Br.C=C=C=CC | 26.2 |
| C=CC1(Br)CC1 | -3.9 |
| CCC1=C(Br)C1 | 19.0 |
| C=C/C(Br)=C/C | -15.8 |
| C=C=CC(C)Br | -2.0 |

Reactions of CC(C)(C)CC(=N)N

| product | reaction energy (kcal/mol) |
|---|---|
| C=C(C)C.C=C(N)N | 31.5 |
| CC(C)(C)C=C(N)N | 11.6 |
| CC(C)(C)CC#N.N | 6.6 |
| CC(C)(C)C=C=N.N | 34.9 |
| CC(C)(C)C.N=C=N | 21.1 |

Reactions of C/C=C/C=O.C1NCSN1

| product | reaction energy (kcal/mol) |
|---|---|
| CC(CC=O)N1CNSC1 | -11.5 |